Computed reactions, easiest found (gas phase, no zero-point energy; products apart; machine-learned potential, ±3 kJ/mol)

From CCC1C([C]O)=C1SC

| product | barrier (kJ/mol) | reaction energy (kJ/mol) | kind |
|---|---|---|---|
| CC/C=C(\[C]O)[C]SC | 109 | +41 | ring opening |
| CCCC(=C=C=O)SC | 117 | -301 |  |
| CC[C@@H]1C(=C=O)[C@@H]1SC | 139 | -249 | [1,4] hydrogen shift |
| CCC1C=C1SC.[C-]#[O+] | 198 | -192 | loss of carbon monoxide |